Lowest calculated barriers found (gas phase, electronic energies; products apart; closed-shell steps only)

reaction, barrier, reaction energy (kJ/mol)
NCC=C=C[SiH3] >> C#CC([SiH3])CN  200 ± 2  +15 ± 2
NCC=C=C[SiH3] >> C#CC[SiH3].C=N  215 ± 2  +106 ± 2
NCC=C=C[SiH3] >> NCCC1=C[SiH2]1  239 ± 2  +13 ± 2
NCC=C=C[SiH3] >> [NH3+]CC#C[CH-][SiH3]  254 ± 2  +229 ± 2
NCC=C=C[SiH3] >> C#C/C=C/N.[SiH4]  279 ± 2  +111 ± 2
NCC=C=C[SiH3] >> C#C/C=C\N.[SiH4]  308 ± 2  +99 ± 2
NCC=C=C[SiH3] >> C=C=C[SiH3].C=N  409 ± 2  +95 ± 2
NCC=C=C[SiH3] >> [SiH3]C1C=CCN1  440 ± 2  -67 ± 2
C=C(C)CC(=S)OC#N >> C=C(C)C=C=S.N=C=O  141 ± 3  -25 ± 3
C=C(C)CC(=S)OC#N >> C=C1CSC(OC#N)C1  261 ± 9  -44 ± 3
C=C(C)CC(=S)OC#N >> C=C1CC(S)(OC#N)C1  262 ± 3  +51 ± 3
C=C(C)CC(=S)OC#N >> C=C(S)OC#N.C=C=C  285 ± 3  +204 ± 3
CC(C)(C)C=C=C[SiH3] >> C#CC[SiH3].C=C(C)C  260 ± 2  +115 ± 2
CC(C)(C)C=C=C[SiH3] >> CC1(C)CC1/C=C/[SiH3]  264 ± 9  -12 ± 2
CC(C)(C)C=C=C[SiH3] >> CC(C)(C)/C=C1\C[SiH2]1  299 ± 9  +37 ± 2
CC#CC(C)(C)C(=C=O)CC >> CCC#COC(C)=C=C(C)C  233 ± 2  +146 ± 2
CC#CC(C)(C)C(=C=O)CC >> C=C=C=C(C)C.CCC=C=O  302 ± 2  +127 ± 2
CC#CC(C)(C)C(=C=O)CC >> CC1=CC(C)(C)C(=C=O)CC1  320 ± 2  -142 ± 2